Calculated reaction path (gas phase, electronic energies; from a machine-learned potential, ±0.03 eV)

CN1[C@@H]2[C@H]1NCC[C@@]2(N)O → CN1[C@H]2C(=O)CCN[C@H]21.N (loss of ammonia)

Start (Å)
C -0.65 -1.69 -2.06
N -0.10 -0.66 -1.20
C -0.95 0.51 -1.00
N -0.37 1.80 -0.86
C 0.79 1.85 0.03
C 0.39 1.28 1.38
C 0.08 -0.21 1.30
N 1.23 -1.08 1.23
O -0.64 -0.51 2.48
C -0.79 -0.49 0.08
H -1.75 -1.73 -2.01
H -0.27 -2.66 -1.76
H -0.36 -1.51 -3.09
H -1.89 0.52 -1.54
H -0.13 2.17 -1.77
H 1.09 2.89 0.14
H 1.64 1.29 -0.37
H 1.19 1.43 2.11
H -0.50 1.80 1.74
H 1.96 -0.76 1.85
H 1.58 -1.11 0.28
H -0.55 -1.46 2.60
H -1.63 -1.16 0.27

Saddle point (Å), 1.73 eV above the start
C -0.75 -1.68 -2.05
N -0.14 -0.69 -1.16
C -0.92 0.55 -1.02
N -0.28 1.81 -0.86
C 0.79 1.85 0.13
C 0.27 1.30 1.45
C -0.09 -0.17 1.35
N 1.19 -1.05 1.28
O -0.61 -0.75 2.46
C -0.90 -0.44 0.08
H -1.84 -1.62 -2.05
H -0.47 -2.68 -1.73
H -0.39 -1.52 -3.06
H -1.81 0.60 -1.63
H 0.05 2.15 -1.76
H 1.10 2.89 0.25
H 1.67 1.28 -0.19
H 1.00 1.43 2.25
H -0.63 1.83 1.74
H 2.03 -0.56 1.56
H 1.32 -1.51 0.38
H 0.54 -1.49 2.17
H -1.78 -1.04 0.26

Product (Å), +0.20 eV from the start
C -0.72 -1.65 -1.86
N -0.31 -0.58 -0.96
C -1.11 0.64 -1.03
N -0.49 1.90 -0.80
C 0.57 1.86 0.20
C 0.02 1.36 1.53
C -0.71 0.04 1.43
N 2.20 -1.17 1.08
O -0.86 -0.69 2.38
C -1.30 -0.29 0.10
H -1.79 -1.63 -2.09
H -0.48 -2.61 -1.41
H -0.16 -1.56 -2.79
H -1.88 0.66 -1.79
H -0.13 2.27 -1.67
H 0.95 2.87 0.33
H 1.41 1.22 -0.10
H 0.81 1.27 2.27
H -0.72 2.07 1.90
H 2.96 -1.80 0.88
H 1.59 -1.17 0.26
H 1.67 -1.57 1.83
H -2.18 -0.93 0.13

Changing bonds at start, saddle and product (Å; atoms numbered as listed): C7-N8 1.45, 1.55, 3.17; O9-H22 0.96, 1.40, 2.73; N8-H22 2.27, 1.19, 1.01